Calculated reactions, lowest barriers found (electronic energies, gas phase; products apart; from a machine-learned potential)

CC#CCC(O)C=O
* C=C=CC.O=CC=O, reaction energy +25 ± 1 kcal/mol   barrier 47 ± 1 kcal/mol
* C=C=C(C)O/C=C\O, reaction energy +19 ± 1 kcal/mol   barrier 48 ± 1 kcal/mol  ([3,3] sigmatropic shift)
* CC#CCC=O.[C-]#[O+].[H][H], reaction energy +29 ± 1 kcal/mol   barrier 68 ± 1 kcal/mol
* CC1=C=CC(O)CO1, reaction energy +26 ± 1 kcal/mol   barrier 77 ± 1 kcal/mol
* C/C=C1\CC(C=O)O1, reaction energy -1 ± 1 kcal/mol   barrier 79 ± 1 kcal/mol
* CC1=C=C[C@@H](O)[C@H]1O, reaction energy +39 ± 1 kcal/mol   barrier 84 ± 1 kcal/mol
* C=C=CC.O=C=CO, reaction energy +42 ± 1 kcal/mol   barrier 87 ± 2 kcal/mol
* CC#CC.O=CC=O, reaction energy +21 ± 1 kcal/mol   barrier 96 ± 1 kcal/mol